Substituent effects on [R]CS(=O)(=O)Cl with ammonia, computed (electronic energies, gas phase; reactants and products apart; closed-shell steps only; lowest routes found)

R = difluoromethyl: N.O=S(=O)(Cl)CC(F)F → Cl.N=S(=O)(O)CC(F)F

R,barrier / kcal/mol,reaction energy / kcal/mol
ethynyl,53.2 ± 0.6,19.1 ± 0.6
difluoromethyl,53.6 ± 0.7,18.4 ± 0.6
H,55.1 ± 0.5,19.7 ± 0.4
oxiranyl,55.9 ± 0.7,17.3 ± 0.6
4-aminophenyl,56.0 ± 1.0,20.3 ± 0.9